Calculated barriers (gas phase, no zero-point energy; machine-learned potential, ±0.7 kcal/mol)

{"reactant": "BC1(C)C(=O)C(N=C)=C1N", "reactions_kcal_mol": [{"product": "BOC1=C(C)C(N)=C1N=C", "barrier": 37.5, "type": "[1,3] shift of a group"}, {"product": "BC1(C)C(=N)/C(=N\\C)C1=O", "barrier": 44.8, "type": "[1,5] hydrogen shift"}]}